Calculated reaction energies (electronic energies, gas phase; reactants and products apart; closed-shell steps only)

reaction, reaction energy (kJ/mol)
COC[SiH2]C(=S)C(C)PC>>COC[SiH2][C@@]1(S)[C@H](C)P1C  -11 ± 3
COC[SiH2]C(=S)C(C)PC>>CCP(C)C(=S)[SiH2]COC  -12 ± 3
COC[SiH2]C(=S)C(C)PC>>COC[SiH2]C(C)PC.[C-]#[S+]  175 ± 3
C[C@@H]1C[C@]2(CC[C@@H]2Br)N1>>C=CC.N=C1CCC1Br  64 ± 3
C[C@@H]1C[C@]2(CC[C@@H]2Br)N1>>C=CC[C@@]1(N)CC[C@@H]1Br  -21 ± 3
C/C=C/C(C)(C)C(C)(C)F>>C=C(C)C(C)(C)/C=C/C.F  72 ± 3
C/C=C/C(C)(C)C(C)(C)F>>C=C(C)F.CCC=C(C)C  103 ± 3
BC1OC=NOC1=O>>BOC1=COC=NO1  -31 ± 2
BC1OC=NOC1=O>>[O+]#CC1[BH2-]OC=NO1  18 ± 2
BC1OC=NOC1=O>>O=C[NH+]1BC=C([O-])O1  -109 ± 3
CN(N)C(C)(CN)CC(=N)S>>C/C(=C\C(=N)S)CN.CNN  84 ± 3
CN(N)C(C)(CN)CC(=N)S>>C=NC(C)(CN)CC(=N)S.N  -48 ± 3
CN(N)C(C)(CN)CC(=N)S>>CN(N)C(C)(CN)CN=C=S.[H][H]  86 ± 3
CN(N)C(C)(CN)CC(=N)S>>C=N.CC(CC(=N)S)N(C)N  94 ± 3
CCC(C=O)([SiH2]P)C(C)C>>C=CC.CC/C(=C\O)[SiH2]P  111 ± 3
CCC(C=O)([SiH2]P)C(C)C>>C=C.CC(C)/C(=C/O)[SiH2]P  128 ± 3
CCC(C=O)([SiH2]P)C(C)C>>C=O.CC/C(=[SiH]/P)C(C)C  199 ± 3
CCC(C=O)([SiH2]P)C(C)C>>CCC1(C(C)C)COP[SiH2]1  -35 ± 3
CCC(C=O)([SiH2]P)C(C)C>>CCC([SiH2]P)C(C)C.[C-]#[O+]  3 ± 3
N#CP1C2=CC21.NC#CC#CF>>N#CP1C=CC12C(F)=C2C#CN  -292 ± 4
CN(N)C=S>>CN1NC1S  106 ± 1
CN(N)C=S>>CS/C=N/N  19 ± 2
CN(N)C=S>>[CH2-]N([NH3+])C=S  287 ± 2
CN(N)C=S>>C=NC=S.N  29 ± 1
CCC(=C=C=C(Cl)Br)N=S>>C=C.S=NC#C/C=C(\Cl)Br  103 ± 9
CCC(=C=C=C(Cl)Br)N=S>>C/C=C(/C=C=C(Cl)Br)N=S  -31 ± 9
CCC(=C=C=C(Cl)Br)N=S>>C/C=C(\C#CC(Cl)Br)N=S  -33 ± 9
C=CC#C[C@@]1(C)OC[C@@H]2O[C@@H]21>>C=CC#C[C@@]1(C)OC=C[C@@H]1O  -59 ± 2
C=CC#C[C@@]1(C)OC[C@@H]2O[C@@H]21>>C=CC#CC1(C)OCCC1=O  -102 ± 2
C=CC#C[C@@]1(C)OC[C@@H]2O[C@@H]21>>CC=C=C1C[C@@]12OC[C@@H]1O[C@@H]12  85 ± 2
NC(=S)/C=C\Cl.O/C=C1\CO1>>N[C@@](S)(/C=C\Cl)[C@]1(C=O)CO1  -100 ± 3
NC(=S)/C=C\Cl.O/C=C1\CO1>>N/C([S-])=C\[C@@H](Cl)[C@]1(C=[OH+])CO1  84 ± 9
C=C(C)CPC.C=C=NC(N)N>>C=C(CC(C)CPC)N=C(N)N  -202 ± 4
C=C(C)CPC.C=C=NC(N)N>>CPCC1(C)CC(=NC(N)N)C1  -116 ± 4